Calculated reactions, lowest barriers found (gas phase, no zero-point energy; relative to separate molecules; products in contact; closed-shell steps only; from a machine-learned potential, ±3 kJ/mol)

reaction, barrier, reaction energy (kJ/mol)
O=C=C=C(S)CC=O>>O=C=CC(=S)CC=O  113  -79
O=C=C=C(S)CC=O>>O=C=C1C(=S)CC1O  146  -25
O=C=C=C(S)CC=O>>O=CCC(=S)C#CO  197  +71
O=C=C=C(S)CC=O>>O=C=C/C(S)=C\C=O  225  -70
O=C=C=C(S)CC=O>>O=C=C=C(S)/C=C/O  253  +7
CC(C)(C)[NH+]1CC1CC#N>>CC(C)C[NH+]1CC1CC#N  244  +21
CC(C)(C)[NH+]1CC1CC#N>>C=C=N.CC(C)(C)[NH+]1C=C1  374  +311
CC(C)(C)[NH+]1CC1CC#N>>C/[N+](=C/CC#N)C(C)(C)C  391  +7
CC(C)(C)[NH+]1CC1CC#N>>CC#N.CC(C)(C)[N+]1=CC1  408  +112
CC(C)(C)[NH+]1CC1CC#N>>C[NH+]1C(CC#N)CC1(C)C  469  -44
CC#CC(=N)/C=C\C>>C=C/C=C(\N)C#CC  182  -5
CC#CC(=N)/C=C\C>>C=C=C=C(N)/C=C\C  241  +46
CC#CC(=N)/C=C\C>>C=C=C1C(=N)C1CC  262  +127
CC#CC(=N)/C=C\C>>CC#CC(N)=C=CC  283  +71
O=C=C/C=C\Cl.OC[SiH](O)O>>O=C(/C=C\CCl)OC[SiH](O)O  116  -154
O=C=C/C=C\Cl.OC[SiH](O)O>>O=C(/C=C\CCl)O[SiH](O)CO  132  -133
O=C=C/C=C\Cl.OC[SiH](O)O>>OC[SiH](O)O/C(O)=C/C=C\Cl  151  -57
O=C=C/C=C\Cl.OC[SiH](O)O>>O=C(/C=C\CCl)[Si](O)(O)CO  168  -112